Isomers by computed energy, kcal/mol (gas phase, electronic energies; best shapes found; machine-learned potential)

isomer,energy
CN=C=C=C(Cl)C(=O)O,0.0
CN=C=C(O)C(Cl)=C=O,19.2 ± 0.6
C=[N+]([O-])/C=C/C(Cl)=C=O,42.0 ± 0.6
CN(O)C#CC(Cl)=C=O,60.8 ± 0.6

---

isomer,energy
CC1C=C(F)CCC1,0.0
C=C(F)CC/C=C/C,21.2 ± 0.6
C=CC(C)CC(=C)F,22.4 ± 0.6

---

isomer,energy
CC(=O)OC[C@@H](O)[C@H](O)C(N)=O,0.0
CC(=O)OC[C@@H](O)[C@H](O)C(=N)O,15.3 ± 0.8
CC(=O)OC[C@H]1O[C@@](N)(O)[C@H]1O,27.3 ± 0.8
CC(=O)OC[C@@H](O)[C@@H]1O[C@@]1(N)O,36.5 ± 0.8

---

isomer,energy
C=N[C-]1CC(F)(CO)C(C)=[NH+]1,0.0
C[C@@]12CN=C(C[C@]1(F)CO)N2,17.6 ± 0.8
C[C@@]12CNC(=C[C@]1(F)CO)N2,34.8 ± 0.8

---

isomer,energy
NCC(F)C=O,0.0
NC/C(F)=C\O,6.0 ± 0.4
O[C@@H]1NC[C@@H]1F,11.4 ± 0.4

---

isomer,energy
CCC(CC)C(C)=S,0.0
CCCCCC(C)=S,0.8 ± 0.6
CC[C@@H]1CC[C@]1(C)S,6.2 ± 0.6